Calculated barriers for different R in [R]CC(=O)SC with ethanol (addition) (gas phase, no zero-point energy; relative to separate molecules; lowest routes found; ±0.7 kcal/mol)

R = methoxy: CCO.COCC(=O)SC → CCOC(O)(COC)SC

R,barrier / kcal/mol,reaction energy / kcal/mol
hydroxy,38,-1
chloromethyl,38,-2
H,39,0
cyanomethyl,39,-2
cyano,39,-4
propynyl,40,-3
dimethylamino,40,-1
2-furyl,42,-1
2-oxopropyl,42,1
methoxy,42,-4
fluoromethyl,42,-1